Easiest reactions found, calculated (gas phase, electronic energies; closed-shell steps only; machine-learned potential, ±0.7 kcal/mol)

reaction, reaction energy, barrier (kcal/mol)
C#C[C@H]1C[C@]1(N)OCCC >> C=C=CCC(=N)OCCC  -23.5  28.1
C#C[C@H]1C[C@]1(N)OCCC >> C#CC(C)C(=N)OCCC  -22.8  59.2
CC[C@H]1NO[C@@](C)(O)CCO1 >> CCC(NO)OCCC(C)=O  2.8  45.0